Computed barriers and reaction energies (gas phase, no zero-point energy; products apart)

C(=[NH:1])[S:2][CH2:3][OH:4] → C([NH2:1])=[S:2].[CH2:3]=[O:4] (loss of formaldehyde): broken S2–C3, O4–H5; formed N1–H5; barrier 75 ± 2 kJ/mol, ΔE +50 ± 1 kJ/mol

O[CH2:3][S:2]C=[NH:1] → O[CH2:3][NH:1]C=[S:2] ([1,3] shift of a group): broken S2–C3; formed N1–C3; barrier 223 ± 2 kJ/mol, ΔE -34 ± 1 kJ/mol

N=[CH:1][S:2][CH2:3][OH:4] → N=[CH:1][OH:4].[S:2]=[CH2:3] (fragmentation): broken C1–S2, C3–O4; formed C1–O4; barrier 268 ± 2 kJ/mol, ΔE +78 ± 1 kJ/mol

N=[CH:1][S:2]CO → OC[SH:2].[NH+]#[C-:1] (fragmentation): broken C1–S2, C1–H3; formed S2–H3; barrier 280 ± 2 kJ/mol, ΔE +123 ± 1 kJ/mol

N=CS[CH2:1][OH:2] → N=CS[CH:1]=[O:2].[H:3][H:4] (loss of hydrogen): broken C1–H3, O2–H4; formed H3–H4; barrier 421 ± 2 kJ/mol, ΔE +107 ± 1 kJ/mol


CN/[C:4](=C/[S:3][CH2:2][CH2:1]C)OC → CN[CH:4](C=[S:3])OC.C[CH:1]=[CH2:2] (loss of propene): broken C1–H5, C2–S3; formed C4–H5; barrier 226 ± 3 kJ/mol, ΔE +117 ± 3 kJ/mol

CCCS/[CH:1]=C(\OC)[NH:2]C → CCCS[CH2:1]/C(OC)=[N:2]/C ([1,3] hydrogen shift): broken N2–H3; formed C1–H3; barrier 227 ± 3 kJ/mol, ΔE -36 ± 3 kJ/mol

CCCS/C=C(/[NH:1]C)[O:2]C → CCCS/C=C(/[N-:1]C)[OH+:2]C ([1,3] hydrogen shift): broken N1–H3; formed O2–H3; barrier 228 ± 3 kJ/mol, ΔE +214 ± 3 kJ/mol

CCCS/[CH:1]=C(\OC)[NH:2]C → CCCS/[C-:1]=C(\OC)[NH2+:2]C ([1,3] hydrogen shift): broken C1–H3; formed N2–H3; barrier 282 ± 3 kJ/mol, ΔE +230 ± 3 kJ/mol


N[C:1]1=C(Br)[CH2:2][S:3]C1 → N[C:1]1(C(Br)=[CH2:2])C[S:3]1 ([1,3] shift of a group): broken C2–S3; formed C1–S3; barrier 206 ± 9 kJ/mol, ΔE +89 ± 2 kJ/mol

NC1=[C:1](Br)[CH2:2][S:3][CH2:4]1 → NC([CH:1](Br)[CH:2]=[S:3])=[CH2:4] (rearrangement): broken C2–H5, S3–C4; formed C1–H5; barrier 296 ± 2 kJ/mol, ΔE +80 ± 2 kJ/mol